Reactions found by calculation (gas phase, electronic energies; products apart; closed-shell steps only; from a machine-learned potential)

reactant: N#C/C=C(/O)C1C[NH:1][C:2](=[NH:3])C1
product: N#C/C=C(/O)C(C[NH2:1])C[C:2]#[N:3]
bonds: broken N1–C2, N3–H4; formed N1–H4
barrier: 73.5 ± 0.8 kcal/mol
reaction energy: 7.1 ± 0.8 kcal/mol

reactant: N#C/C=C(/O)C1CN[C:1](=[NH:2])[CH2:3]1
product: N#C/C=C(/O)C(CN[C:1]#[N:2])[CH3:3]
bonds: broken C1–C3, N2–H4; formed C3–H4
barrier: 102.2 ± 0.8 kcal/mol
reaction energy: 13.4 ± 0.8 kcal/mol

* * *

reactant: CC(C)(O)/C([OH:1])=[N:2]\S
product: CC(C)(O)C(=[O:1])[NH:2]S
bonds: broken O1–H3; formed N2–H3
barrier: 31.1 ± 0.6 kcal/mol
reaction energy: -13.5 ± 0.6 kcal/mol

reactant: C[C:1](C)(/C(O)=N\[SH:3])[OH:2]
product: C[C:1](C)=C(O)N=[S:3].[OH2:2]
bonds: broken C1–O2, S3–H4; formed O2–H4
barrier: 46.2 ± 0.6 kcal/mol
reaction energy: 21.4 ± 2.1 kcal/mol

reactant: C[C:2](O)(/C(O)=N\[SH:3])[CH3:1]
product: C/[C:2](O)=C(\O)N=[S:3].[CH4:1]
bonds: broken C1–C2, S3–H4; formed C1–H4
barrier: 63.9 ± 0.6 kcal/mol
reaction energy: 19.9 ± 0.6 kcal/mol

reactant: C[C:1](C)([OH:2])/[C:3](=N\S)[OH:4]
product: C[C:1](C)=[O:2].S[N+]#[C-:3].[OH2:4]
bonds: broken C1–C3, O2–H5, C3–O4; formed O4–H5
barrier: 68.2 ± 0.6 kcal/mol
reaction energy: 39.7 ± 0.6 kcal/mol

reactant: C[C:1](/C(O)=N\S)([CH3:2])[OH:3]
product: C[C:1](/C(O)=N\S)=[CH2:2].[OH2:3]
bonds: broken C1–O3, C2–H4; formed O3–H4
barrier: 70.0 ± 0.6 kcal/mol
reaction energy: 12.6 ± 0.6 kcal/mol